Addition, calculated (gas phase, no zero-point energy; relative to separate molecules; ±0.9 kcal/mol)

barrier, reaction energy in kcal/mol
C/N=C\SSC.C=COCC → C=N[C@@H](SSC)[C@@H](C)OCC: 37.4, -19.4
C1=C2CN2OC1.C=C=COCCl → ClCOC#CC[C@@H]1CON2C[C@@H]12: 20.7, -51.2
C=C(C)/N=C\Br.NC12CP1CO2 → CC(C)=N[C@@H](Br)[C@@H]1O[C@@]2(N)CP12: 52.2, -29.4
C#CC(=C)CS.Oc1nnc(O)[nH]1 → C#CC(CS)Cn1nc(O)nc1O: 50.6, -27.3
CC(C)=CCF.O=C=C=CCS → CC(C)(/C=C/F)OC=C=CCS: 42.6, -6.4
C=CC(S)CC.[O-]C1=C2[S+]3OC23CN1 → CC[C@@H](S)CCOC1=NC[C@@]23O[S+]2[C-]13: 42.5, -0.3
CONCS.O=C=C1CC=N1 → CONCSC(=O)C1CC=N1: 25.1, -39.8
C#CC(C)Br.ClC1=CCCC1 → C=C([C@@H](C)Br)[C@]1(Cl)C=CCC1: 36.5, -39.9
CCNPN.Cn1c(=S)[pH]oon1O → CCNP(N)SC1POON(O)N1C: 16.1, -22.2